Calculated relative energies of isomers, kcal/mol (electronic energies, gas phase; best shapes found; from a machine-learned potential, ±0.6 kcal/mol)

C=N/N=C1/COC(=S)N1 < C=NNC1=NC(=S)OC1 < C=[NH+]/N=C1/COC([S-])=N1 < C/N=N/c1coc(S)n1 < C/N=N/C1=NC(=S)OC1 < C/N=N/C(C=O)N=C=S < CN1N=C2COC(=S)N21
0.0, 6.1, 15.1, 16.6, 20.1, 20.4, 57.0